Lowest calculated barriers found (gas phase, electronic energies; products apart; closed-shell steps only)

{"reactant": "CO[C@@H]1C[C@@H](C=N)[C@H]1C", "reactions_kj_mol": [{"product": "C=CC(C/C=C/N)OC", "barrier": 214, "reaction_energy": 5, "error": 3}, {"product": "C/C=C\\C=N.C=COC", "barrier": 265, "reaction_energy": 72, "error": 9, "type": "retro-[2+2] cycloaddition"}, {"product": "C=C(OC)C(C)/C=C\\N", "barrier": 280, "reaction_energy": -29, "error": 3}, {"product": "C=CC(CCC=N)OC", "barrier": 365, "reaction_energy": -1, "error": 3}, {"product": "C=N.CO[C@@H]1C=C[C@H]1C", "barrier": 377, "reaction_energy": 144, "error": 9}, {"product": "C#N.CO[C@@H]1CC[C@H]1C", "barrier": 431, "reaction_energy": 38, "error": 3, "type": "loss of hydrogen cyanide"}]}

{"reactant": "CCN(C)OC(=O)SC(C)C", "reactions_kj_mol": [{"product": "C/C=N/C.CC(C)SC(=O)O", "barrier": 161, "reaction_energy": -101, "error": 3}, {"product": "C=NCC.CC(C)SC(=O)O", "barrier": 167, "reaction_energy": -84, "error": 3}, {"product": "C/C=N\\C.CC(C)SC(=O)O", "barrier": 170, "reaction_energy": -86, "error": 3}]}

{"reactant": "O=C(Cl)N1C=CSC=C1", "reactions_kj_mol": [{"product": "O=C(Cl)N1[C]CSC=C1", "barrier": 277, "reaction_energy": 188, "error": 3, "type": "[1,2] hydrogen shift"}, {"product": "Cl[C@@]12C=CS[C@@H](C=N1)O2", "barrier": 305, "reaction_energy": 64, "error": 3}, {"product": "O=C=N/C=C\\S/C=C\\Cl", "barrier": 316, "reaction_energy": 57, "error": 3}, {"product": "C#C.O=C(Cl)/N=C/C=S", "barrier": 325, "reaction_energy": 274, "error": 3, "type": "retro-[4+2] cycloaddition"}, {"product": "Clc1nccscco1", "barrier": 368, "reaction_energy": 140, "error": 3, "type": "[1,3] shift of a group"}, {"product": "Cl[C@@]12O[C@H]3SC=CN1[C@H]32", "barrier": 409, "reaction_energy": 229, "error": 3}]}

{"reactant": "C=CC(C)(P)/C(N)=N\\C", "reactions_kj_mol": [{"product": "C=CC(C)(P)C(=N)NC", "barrier": 177, "reaction_energy": -30, "error": 3, "type": "[1,3] hydrogen shift"}]}

{"reactant": "C/N=C(\\CN)NC(C)=S", "reactions_kj_mol": [{"product": "C/N=C(CN)/N=C(\\C)S", "barrier": 159, "reaction_energy": 50, "error": 3, "type": "[1,3] hydrogen shift"}, {"product": "CN/C(CN)=N/C(C)=S", "barrier": 174, "reaction_energy": -15, "error": 3, "type": "[1,3] hydrogen shift"}, {"product": "C.C/N=C(\\CN)N=C=S", "barrier": 394, "reaction_energy": 66, "error": 3, "type": "loss of methane"}, {"product": "CN.CN=C=NC(C)=S", "barrier": 461, "reaction_energy": 119, "error": 3, "type": "loss of methylamine"}]}

{"reactant": "CC(=O)C(C)C#CN", "reactions_kj_mol": [{"product": "C[C@@H]1C(=C=N)[C@]1(C)O", "barrier": 190, "reaction_energy": 74, "error": 2}, {"product": "CC1=C=C(N)OC1C", "barrier": 232, "reaction_energy": 37, "error": 2}, {"product": "CC=C=C(N)C(C)=O", "barrier": 240, "reaction_energy": -38, "error": 2, "type": "[1,3] shift of a group"}, {"product": "CC1(C)C=C=C(N)O1", "barrier": 271, "reaction_energy": 42, "error": 2}, {"product": "C=C=O.CC=C=CN", "barrier": 287, "reaction_energy": 111, "error": 2, "type": "loss of ketene"}, {"product": "C=C(O)C(C)C#CN", "barrier": 296, "reaction_energy": 50, "error": 2, "type": "[1,3] hydrogen shift"}, {"product": "CC(=O)C(C)C=C=N", "barrier": 314, "reaction_energy": -48, "error": 2}]}

{"reactant": "CN[C@@H](O)[C@H](C)S", "reactions_kj_mol": [{"product": "CN[C@H]1S[C@H]1C.O", "barrier": 142, "reaction_energy": 50, "error": 2, "type": "loss of water"}, {"product": "C/N=C\\C(C)S.O", "barrier": 225, "reaction_energy": 65, "error": 2, "type": "loss of water"}, {"product": "CC=S.CNCO", "barrier": 338, "reaction_energy": 114, "error": 2}, {"product": "C.CNC(O)C=S", "barrier": 376, "reaction_energy": 88, "error": 9, "type": "loss of methane"}]}

{"reactant": "C[SiH]1C=CSSC1=O", "reactions_kj_mol": [{"product": "C[SiH]1C=CSS1.[C-]#[O+]", "barrier": 77, "reaction_energy": -55, "error": 2, "type": "loss of carbon monoxide"}, {"product": "C[SiH](/C=C\\[S-])[S+]=C=O", "barrier": 165, "reaction_energy": 85, "error": 2}, {"product": "C[Si](=C=O)CC=S=S", "barrier": 231, "reaction_energy": 146, "error": 2}, {"product": "C[Si]1(C=O)C=CSS1", "barrier": 239, "reaction_energy": -52, "error": 3}, {"product": "C[Si@@H]1C(=S)O[C@@H]1C=S", "barrier": 267, "reaction_energy": 140, "error": 3, "type": "[3,3] sigmatropic shift"}, {"product": "C[Si@@H]1C(=S)O[C@H]1C=S", "barrier": 268, "reaction_energy": 141, "error": 2, "type": "[3,3] sigmatropic shift"}]}